Loss of methane, calculated barrier and reaction energy (electronic energies, gas phase; products apart; closed-shell steps only)

(barrier, reaction energy; kcal/mol)
CC(=N)C(C)(C)O | C.CC(C)(O)C#N | 102 ± 1 | 9 ± 1
CB(N)C[C@@H](C=O)[C@@H](O)F | C.NB1C[C@@H](C=O)[C@H](F)O1 | 49 ± 1 | -20 ± 1
C[C@@H]1N[C@H](C)S[C@]1(C)F | C.C[C@H]1N=C[C@@](C)(F)S1 | 92 ± 2 | 17 ± 1
C=C(NC)C(C)(O)CC | C.C=C(NC)C(=O)CC | 88 ± 1 | 4 ± 1
CC1(C)NCC(=O)CS1 | C.CC1=NCC(=O)CS1 | 99 ± 2 | 10 ± 1
CB/C=C(\O)ON | B=CC(=O)ON.C | 37 ± 1 | 32 ± 1
CC/C=C1\CC(C)ON1C | C.C=CC1=CC(C)ON1C | 78 ± 2 | 21 ± 1
C/C(=C\N)N=C=NC#CO | C.[NH-]C=C=NC#[N+]C#CO | 101 ± 1 | 72 ± 1
CC1(N)C=CPCC1 | C.NC1=CC=PCC1 | 67 ± 1 | 8 ± 1
CC/C([SiH2]O)=C(/C)N | C.C=C([SiH2]O)C(C)=N | 68 ± 1 | 16 ± 1